Loss of acetaldehyde, calculated (gas phase, no zero-point energy; products apart; closed-shell steps only)

barrier, reaction energy in kcal/mol
[BH3-][O+](/C=C/C#N)C(C)=O → BO/C=C/C#N.CC=O: 14 ± 1, -25 ± 1
CC(O)NC(C)(C)CO → CC(C)(N)CO.CC=O: 36 ± 1, 14 ± 1
C=COC(C)CN → C=CCN.CC=O: 47 ± 1, 10 ± 1
C=COC(C)CN → C/C=C/N.CC=O: 48 ± 1, 4 ± 1
C=COC(C)CN → C/C=C\N.CC=O: 50 ± 1, 3 ± 1
C=COC(C)(Br)P1ON1OC → C=C(Br)P1ON1OC.CC=O: 54 ± 1, 8 ± 1
C=CO[C@](C)(F)O[C@H](C)F → C=C(F)OC(C)F.CC=O: 62 ± 1, 20 ± 1
C/C=C(/CF)OC(C)=O → C=CC(=O)CF.CC=O: 64 ± 1, 28 ± 1
CC(=O)OC1=C(C)CC1 → C=C1CCC1=O.CC=O: 66 ± 1, 25 ± 1
CNSC1=C(C(C)O)C1 → CC=O.CNSC1=CC1: 71 ± 2, 17 ± 1
CC(O)/C=C1\CO1 → C=C1CO1.CC=O: 72 ± 1, 14 ± 1
C=CN(COCC)C(=O)Br → C=CN(C)C(=O)Br.CC=O: 83 ± 1, 5 ± 1